Calculated reactions, lowest barriers found (electronic energies, gas phase; reactants and products apart; closed-shell steps only; from a machine-learned potential, ±0.5 kcal/mol)

reaction, barrier, reaction energy (kcal/mol)
COCC#N.NO>>COCC(=N)NO  49.3  -14.7
COCC#N.NO>>COCC(=N)ON  51.0  -13.9
COCC#N.NO>>CON.N#CCO  71.3  0.5
CS(=O)(=O)CC#N.NO>>CS(=O)(=O)CC(=N)ON  50.1  -15.9
CS(=O)(=O)CC#N.NO>>CS(=O)(=O)CC(=N)NO  50.6  -19.2
N#CC[SiH3].NO>>N#CC[SiH2]ON.[H][H]  29.1  -18.0
N#CC[SiH3].NO>>CC#N.ON[SiH3]  39.9  -8.7
N#CC[SiH3].NO>>N#CC[SiH2]NO.[H][H]  44.2  -4.9
N#CC[SiH3].NO>>N=C(C[SiH3])ON  50.9  -10.4
N#CC[SiH3].NO>>N=C(C[SiH3])NO  53.3  -11.8
N#CCCc1ccccc1.NO>>N=C(CCc1ccccc1)NO  50.7  -12.4